Calculated reactions, lowest barriers found (electronic energies, gas phase; products apart; closed-shell steps only; from a machine-learned potential, ±0.6 kcal/mol)

From C=C=C(COCO)C(C)O
→ CC#CCOCO.CC=O: activation energy 44 kcal/mol, reaction energy +16 kcal/mol  (loss of acetaldehyde)
→ C=CC(=C)C(C)O.O=CO: activation energy 45 kcal/mol, reaction energy -22 kcal/mol  (loss of formic acid)
→ C=C=C(CO)C(C)O.C=O: activation energy 49 kcal/mol, reaction energy +18 kcal/mol  (loss of formaldehyde)
→ C=C(O)C(=C)C(C)O.C=O: activation energy 61 kcal/mol, reaction energy -1 kcal/mol  (loss of formaldehyde)
→ C=C1OCOC[C@@H]1[C@@H](C)O: activation energy 61 kcal/mol, reaction energy -22 kcal/mol
→ C#C/C(=C/C)COCO.O: activation energy 72 kcal/mol, reaction energy +15 kcal/mol  (loss of water)
→ C=C=CCOCO.CC=O: activation energy 84 kcal/mol, reaction energy +17 kcal/mol  (loss of acetaldehyde)
From CC(=O)OC(Cl)CO
→ CC(=O)Cl.O=CCO: activation energy 46 kcal/mol, reaction energy +19 kcal/mol
→ C[C@@]1(O)OC[C@@H](Cl)O1: activation energy 47 kcal/mol, reaction energy +5 kcal/mol
→ CC(=O)O/C=C\O.Cl: activation energy 50 kcal/mol, reaction energy +16 kcal/mol  (loss of hydrogen chloride)
→ CC(=O)OCC(O)Cl: activation energy 57 kcal/mol, reaction energy -4 kcal/mol
→ CC(=O)O.O/C=C/Cl: activation energy 59 kcal/mol, reaction energy +16 kcal/mol  (loss of acetic acid)
→ CC(=O)OC(O)CCl: activation energy 62 kcal/mol, reaction energy -7 kcal/mol
→ C=C(O)OC(Cl)CO: activation energy 76 kcal/mol, reaction energy +26 kcal/mol  ([1,3] hydrogen shift)
→ C=O.CC(=O)OCCl: activation energy 102 kcal/mol, reaction energy +23 kcal/mol  (loss of formaldehyde)
From OCC(Cl)c1ccc(Cl)cc1
→ C=O.Cl/C=C1\C=CC(Cl)=CC1: activation energy 64 kcal/mol, reaction energy +52 kcal/mol  (loss of formaldehyde)
→ C=O.Cl/C=C1/C=CC(Cl)=CC1: activation energy 66 kcal/mol, reaction energy +50 kcal/mol  (loss of formaldehyde)
→ C=C(Cl)c1ccc(Cl)cc1.O: activation energy 75 kcal/mol, reaction energy +12 kcal/mol  (loss of water)
→ ClC1=CC=C2[C@@H](Cl)CO[C@@H]2C1: activation energy 85 kcal/mol, reaction energy +25 kcal/mol
→ ClC1=C[C@@H]2OC[C@@H](Cl)[C@H]2C=C1: activation energy 89 kcal/mol, reaction energy +32 kcal/mol
→ O[C@@H]1[C@@H](Cl)[C@]12C=C[C@@H](Cl)C=C2: activation energy 91 kcal/mol, reaction energy +42 kcal/mol
→ C=O.ClCc1ccc(Cl)cc1: activation energy 97 kcal/mol, reaction energy +22 kcal/mol  (loss of formaldehyde)
From OCC(Cl)OC(F)(F)F
→ Cl.FC(F)(F)OC1CO1: activation energy 57 kcal/mol, reaction energy +28 kcal/mol  (loss of hydrogen chloride)
→ Cl.O=CCOC(F)(F)F: activation energy 61 kcal/mol, reaction energy +10 kcal/mol  (loss of hydrogen chloride)
→ Cl.O/C=C/OC(F)(F)F: activation energy 63 kcal/mol, reaction energy +20 kcal/mol  (loss of hydrogen chloride)
→ O=C(F)F.OCC(F)Cl: activation energy 65 kcal/mol, reaction energy +10 kcal/mol
→ OC(CCl)OC(F)(F)F: activation energy 65 kcal/mol, reaction energy -6 kcal/mol
→ O/C=C/Cl.OC(F)(F)F: activation energy 67 kcal/mol, reaction energy +15 kcal/mol
→ ClC1CO1.OC(F)(F)F: activation energy 67 kcal/mol, reaction energy +27 kcal/mol
→ O/C=C\Cl.OC(F)(F)F: activation energy 68 kcal/mol, reaction energy +10 kcal/mol
→ F.FC1(F)OCC(Cl)O1: activation energy 72 kcal/mol, reaction energy +3 kcal/mol  (loss of hydrogen fluoride)
→ C=C(Cl)OC(F)(F)F.O: activation energy 75 kcal/mol, reaction energy +17 kcal/mol  (loss of water)
→ C=O.FC(F)(F)OCCl: activation energy 102 kcal/mol, reaction energy +23 kcal/mol  (loss of formaldehyde)